[R]C(C)=N with phosphine (addition): computed barriers against R (gas phase, no zero-point energy; relative to separate molecules; closed-shell steps only; lowest routes found; from a machine-learned potential)

R = cyclopropyl: CC(=N)C1CC1.P → CC(NP)C1CC1

| R | barrier (kcal/mol) | reaction energy (kcal/mol) |
|---|---|---|
| H | 56.0 ± 0.3 | -21.0 ± 0.3 |
| acetamido | 64.2 ± 0.6 | -15.5 ± 0.6 |
| dimethylamino | 61.7 ± 0.5 | -8.9 ± 0.5 |
| hydroxymethyl | 59.2 ± 0.4 | -18.0 ± 0.4 |
| cyclopropyl | 58.0 ± 0.5 | -17.6 ± 0.5 |
| dihydroxyboryl | 53.5 ± 0.5 | -16.2 ± 0.5 |
| methylsulfonyl | 54.5 ± 0.6 | -23.3 ± 0.6 |
| cyanomethyl | 58.9 ± 0.5 | -19.6 ± 0.5 |
| difluoromethyl | 55.5 ± 0.5 | -21.1 ± 0.5 |
| 4-methylphenyl | 60.4 ± 0.8 | -15.4 ± 0.8 |
| cyano | 57.5 ± 0.4 | -20.1 ± 0.4 |
| tert-butyl | 57.3 ± 0.6 | -17.6 ± 0.6 |